Computed reactions and their energies (gas phase, electronic energies; relative to separate molecules; closed-shell steps only; ±2 kJ/mol)

reaction, reaction energy (kJ/mol)
C#CN1CCC1=C -> [C-]1=CCC2=[N+]1CC2 | +87
C#CN1CCC1=C -> C#CCCN=C=C | -22
N[C@]1(F)O[C@H]1O.OCC=S -> OC[C@@H]([S-])[NH2+][C@]1(F)O[C@H]1O | +35
N[C@]1(F)O[C@H]1O.OCC=S -> OCCSN[C@]1(F)O[C@H]1O | -42
CC(=O)C#CN(C)N -> CC(O)=C=C1NN1C | +91
CC(=O)C#CN(C)N -> C=C(O)C#CN(C)N | +52
CC(=O)C#CN(C)N -> C=[N+](N)[C-]=C=C(C)O | +193